Loss of carbon dioxide, calculated barrier and reaction energy (gas phase, no zero-point energy; products apart; closed-shell steps only; ±1.6 kJ/mol)

(barrier, reaction energy; kJ/mol)
O=C(O)[C@H]1O[C@H]2C[C@@H]1CO2 | C1O[C@@H]2C[C@H]1CO2.O=C=O | 342 | -15
C=CCOC(C=O)C(=O)O | C=CCO/C=C/O.O=C=O | 113 | 2
O=C(O)C1COC1=O | O=C=CCO.O=C=O | 181 | 37
C=CCOC(C=O)C(=O)O | C=CC[OH+]/C=C/[O-].O=C=O | 214 | 235
O=C1OCC(C(=O)O)P1 | O=C1OCCP1.O=C=O | 316 | -26
O=C(O)C1COC1=O | O=C1CCO1.O=C=O | 316 | -31
O=C(O)CC1COC1=O | CC1COC1=O.O=C=O | 324 | -22
O=C(O)C1COC1=O | O=C=O.OC1=CCO1 | 161 | 107